Lowest calculated barriers found (gas phase, electronic energies; relative to the pair in contact; products in contact; machine-learned potential, ±0.5 kcal/mol)

{"reactant": "CCCCl.C[S-]", "reactions_kcal_mol": [{"product": "CCCSC.[Cl-]", "reaction_energy": -29.1, "barrier": 8.8, "type": "substitution at carbon"}, {"product": "C=CC.CS.[Cl-]", "reaction_energy": -13.5, "barrier": 18.9, "type": "loss of chloride"}, {"product": "C=S.CCC.[Cl-]", "reaction_energy": -9.3, "barrier": 45.7, "type": "loss of chloride"}]}
{"reactant": "ClCOc1ccccc1.[F-]", "reactions_kcal_mol": [{"product": "FCOc1ccccc1.[Cl-]", "reaction_energy": -24.0, "barrier": 10.0, "type": "substitution at carbon"}, {"product": "C=O.Fc1ccccc1.[Cl-]", "reaction_energy": -12.7, "barrier": 25.6, "type": "loss of chloride"}, {"product": "FCCl.[O-]c1ccccc1", "reaction_energy": 1.3, "barrier": 31.8, "type": "substitution at carbon"}, {"product": "C=O.FC1C=C=CC=C1.[Cl-]", "reaction_energy": 64.5, "barrier": 70.9, "type": "loss of chloride"}]}
{"reactant": "C=[NH2+].OCCCCl", "reactions_kcal_mol": [{"product": "[NH3+]COCCCCl", "reaction_energy": -9.3, "barrier": 24.3, "type": "addition"}, {"product": "NCCC[Cl+]CO", "reaction_energy": 34.8, "barrier": 78.1}]}